Isomers by computed energy, eV (gas phase, electronic energies; best shapes found; from a machine-learned potential)

| isomer | energy |
|---|---|
| O=NOC(F)CCC(=O)O | 0.00 |
| O=C(O)CCC(F)[N+](=O)[O-] | 0.25 ± 0.03 |
| O=C(O)CC/C(F)=[N+](/[O-])O | 1.05 ± 0.03 |
| O=[N+](O)C(F)C/C=C(\[O-])O | 2.51 ± 0.09 |